Computed reactions, easiest found (electronic energies, gas phase; reactants and products apart; closed-shell steps only; machine-learned potential)

Reactions of COCC#C/N=C/O
- COCC#CNC=O: activation energy 158 ± 2 kJ/mol; reaction energy -29 ± 2 kJ/mol  ([1,3] hydrogen shift)
- C=C=C/N=C/O.C=O: activation energy 198 ± 2 kJ/mol; reaction energy +29 ± 3 kJ/mol  (loss of formaldehyde)
- CO/C=C\[C]/N=C\O: activation energy 280 ± 2 kJ/mol; reaction energy +83 ± 2 kJ/mol  ([1,2] hydrogen shift)
- C=C=C=NC(O)OC: activation energy 292 ± 2 kJ/mol; reaction energy +31 ± 2 kJ/mol  ([1,5] shift of a group)
- COC=C=C=NCO: activation energy 337 ± 2 kJ/mol; reaction energy +29 ± 2 kJ/mol  ([1,5] hydrogen shift)
- OC1COCC=C=N1: activation energy 428 ± 2 kJ/mol; reaction energy -9 ± 2 kJ/mol

* * *

Reactions of CC/C=C(N)/C(N)=C/[SiH3]
- CC[C@@H]1C(N)=C(N)[C@H]1[SiH3]: activation energy 182 ± 3 kJ/mol; reaction energy +51 ± 3 kJ/mol  (ring closure (ring of 4))
- CCCC(=[NH2+])/C([NH-])=C/[SiH3]: activation energy 196 ± 3 kJ/mol; reaction energy +108 ± 3 kJ/mol  ([1,4] hydrogen shift)
- CC/C=C(\N)C(=N)C[SiH3]: activation energy 234 ± 3 kJ/mol; reaction energy -11 ± 3 kJ/mol  ([1,3] hydrogen shift)
- CC/C=[C-]\[NH3+].N=C=C[SiH3]: activation energy 382 ± 3 kJ/mol; reaction energy +385 ± 3 kJ/mol

* * *

Reactions of ON1CCOCC1
- C1=NCCOC1.O: activation energy 274 ± 2 kJ/mol; reaction energy -87 ± 2 kJ/mol  (loss of water)
- OCN1CCOC1: activation energy 338 ± 2 kJ/mol; reaction energy -112 ± 2 kJ/mol
- C=CN(O)CCO: activation energy 345 ± 2 kJ/mol; reaction energy +52 ± 2 kJ/mol
- CCOCCN=O: activation energy 449 ± 2 kJ/mol; reaction energy +85 ± 2 kJ/mol

* * *

Reactions of CCC1(C)NO1.O=CCC(O)=S
- CCC1(C)NO1.O=C/C=C(\O)S: activation energy 123 ± 4 kJ/mol; reaction energy -4 ± 4 kJ/mol  (hydrogen shift, carried by another molecule)
- CC[C@@]1(C)ON1[C@@H](O)CC(O)=S: activation energy 157 ± 4 kJ/mol; reaction energy -65 ± 4 kJ/mol  (addition)
- CCC1(C)ON1C(=S)CC=O.O: activation energy 172 ± 4 kJ/mol; reaction energy -2 ± 4 kJ/mol
- CC[C@@]1(C)NO[C@H](CC(O)=S)O1: activation energy 220 ± 9 kJ/mol; reaction energy -128 ± 4 kJ/mol

* * *

Reactions of CC/C(C)=C(/Cl)[SiH2]C
- CC/C(C)=C/[SiH](C)Cl: activation energy 210 ± 2 kJ/mol; reaction energy -164 ± 2 kJ/mol
- CC1=C(Cl)[SiH](C)CC1.[H][H]: activation energy 315 ± 2 kJ/mol; reaction energy +41 ± 2 kJ/mol  (loss of hydrogen)
- CCC(C)=C=[SiH]C.Cl: activation energy 317 ± 2 kJ/mol; reaction energy +184 ± 2 kJ/mol  (loss of hydrogen chloride)
- C[SiH2]C(Cl)C1(C)CC1: activation energy 345 ± 9 kJ/mol; reaction energy +37 ± 2 kJ/mol
- C.C=C(C)/C(Cl)=[SiH]/C: activation energy 347 ± 9 kJ/mol; reaction energy +159 ± 2 kJ/mol  (loss of methane)
- C[SiH2]C(C)/C(C)=C/Cl: activation energy 428 ± 2 kJ/mol; reaction energy +10 ± 2 kJ/mol

* * *

Reactions of CC#CCCC(C)C(=O)OC
- CO/C(C)=C1/CCC(C)C1=O: activation energy 276 ± 2 kJ/mol; reaction energy -51 ± 2 kJ/mol